Hydrogen transfer between molecules, calculated reaction energy and barrier (electronic energies, gas phase; relative to separate molecules; products in contact)

(reaction energy, barrier; kJ/mol)
CC/C(N)=N/N.CC1C(O)=C1S → CC/C(N)=[NH+]/N.CC1C(O)=C1[S-]: -6 ± 4, 6 ± 4
CCSC#CO.CPOC(=O)Cl → CC[S+]=C=CO.C[P-]OC(=O)Cl: +92 ± 9, 98 ± 9
O=CC1CC1.[CH2-][S+](C)C → C[S+](C)C.[O-]C=C1CC1: +30 ± 3, 116 ± 3
CC1(F)CP1O.CC1CC(=S)N1 → CC1(F)CP1[O-].CC1CC(=S)[NH2+]1: +144 ± 4, 146 ± 4
C/N=C(\F)OC.S=C=CN(S)S → C=N/C(F)=[O+]\C.[S-]/C=C/N(S)S: +85 ± 9, 165 ± 9
N=C=C(S)C=O.O=Cc1nonc1Cl → N#CC(=[SH+])C=O.[O-]Cc1nonc1Cl: +181 ± 9, 206 ± 9